Calculated reactions, lowest barriers found (gas phase, electronic energies; reactants and products apart; closed-shell steps only; from a machine-learned potential, ±0.6 kcal/mol)

# C=NC1=NC1.O1C2=C1[SiH2]2

| product | barrier (kcal/mol) | reaction energy (kcal/mol) | kind |
|---|---|---|---|
| C1C2=NC[C@]34O[C@]3([SiH2]4)N12 | 5.3 | -89.8 | [4+2] cycloaddition |

# CC(C)(O)/C(=N/N)NN

| product | barrier (kcal/mol) | reaction energy (kcal/mol) | kind |
|---|---|---|---|
| C=C(C)/C(=N/N)NN.O | 69.1 | 15.3 | loss of water |
| C.CC(=O)/C(=N/N)NN | 85.3 | 4.1 | loss of methane |
| CC(C)=O.N/N=C\NN | 87.1 | 15.6 | loss of acetone |